Computed activation energies (gas phase, electronic energies; relative to separate molecules; closed-shell steps only)

reaction, barrier (kJ/mol)
CNB(C)C=O.CSB(C)C>>CNB(C)C(C)OB(C)SC,104 ± 3
CNB(C)C=O.CSB(C)C>>CNB(CSB(C)C)C(C)O,235 ± 3
CNB(C)C=O.CSB(C)C>>CNB(C)C(O)CB(C)SC,296 ± 3
C=C1NCP(CN)N1>>CC1=NCP(CN)N1,246 ± 2
C=C1NCP(CN)N1>>C=C1[N-]P(CN)C[NH2+]1,280 ± 2
C=C1NCP(CN)N1>>C=C=NCP(N)CN,302 ± 3
C=C1NCP(CN)N1>>C=C(N)N/C=P\CN,320 ± 2
C=C1COCCC1(Br)N=O>>C=C(C)C(Br)(CC=O)N=O,254 ± 3
C=C1COCCC1(Br)N=O>>C#CCOCC/C(Br)=N\O,272 ± 3
C=C1COCCC1(Br)N=O>>C=CC(Br)(N=O)C(=C)CO,331 ± 3
C=C(CF)OCC>>C=C.CC(=O)CF,204 ± 2
C=C(CF)OCC>>CCOC1(F)CC1,310 ± 9
C=C(CF)OCC>>CCCC(=O)CF,316 ± 2
C=C(CF)OCC>>C=C=CF.CCO,369 ± 2
C=C(CF)OCC>>C=C1CCCO1.F,370 ± 2
C=C(CF)OCC>>CC1(CF)CCO1,415 ± 2